Computed barriers and reaction energies (gas phase, no zero-point energy; products apart; ±3 kJ/mol)

C=C[C@@:1]1(O)C2=[C:2]1NO[C@@H]2OC>>C=C/[C:1](O)=C1\C(OC)ON[C:2]1
broken C1–C2
activation energy 8 kJ/mol, ΔE -186 kJ/mol

C=C[C@@:1]1(O)C2=[C:2]1NO[C@@H]2OC>>C=C/[C:1](O)=C1/C(OC)ON[C:2]1
broken C1–C2
activation energy 21 kJ/mol, ΔE -167 kJ/mol

C/C=N/[C:1](BSC)([CH3:2])[Cl:3]>>C/C=N/[C:1](BSC)=[CH2:2].[ClH:3]
broken C1–Cl3, C2–H4; formed Cl3–H4
activation energy 150 kJ/mol, ΔE 77 kJ/mol

CS[BH:5][C:3](C)(/[N:2]=C/[CH3:1])[Cl:4]>>CS[BH-:5](/[C:3](C)=[NH+:2]\C=[CH2:1])[Cl:4]
broken C1–H6, C3–Cl4; formed N2–H6, Cl4–B5
activation energy 300 kJ/mol, ΔE -29 kJ/mol

CCC(=N)CC(=[CH2:1])[O:2][CH:3]([SiH3])[CH3:4]>>CCC(=N)CC([CH3:1])=[O:2].[SiH3][CH:3]=[CH2:4]
broken O2–C3, C4–H5; formed C1–H5
activation energy 185 kJ/mol, ΔE 7 kJ/mol

C=C(CC(=N)CC)[O:1][CH:2](C)[SiH3:3]>>C=C(CC(=N)CC)[O:1][SiH2:3][CH2:2]C
broken O1–C2, Si3–H4; formed O1–Si3, C2–H4
activation energy 252 kJ/mol, ΔE -175 kJ/mol

CCC(=N)C[C:2](OC(C)[SiH3:3])=[CH2:1]>>CCC(=N)C[C@:2]1([CH3:1])O[C@H](C)[SiH2:3]1
broken Si3–H4; formed C1–H4, C2–Si3
activation energy 289 kJ/mol, ΔE -26 kJ/mol

C=C(OC(C)[SiH3])[CH2:1][C:2](CC)=[NH:3]>>C=C(OC(C)[SiH3])[CH3:1].CC[C:2]#[N:3]
broken C1–C2, N3–H4; formed C1–H4
activation energy 405 kJ/mol, ΔE 18 kJ/mol

CO[C@H:1]([SiH2:2]O)[C@@H:3](Cl)[F:4]>>CO/[CH:1]=[CH:3]\Cl.O[SiH2:2][F:4]
broken C1–Si2, C3–F4; formed Si2–F4
activation energy 159 kJ/mol, ΔE -105 kJ/mol

CO[C@H:1]([SiH2:2]O)[C@H:3](F)[Cl:4]>>CO/[CH:1]=[CH:3]\F.O[SiH2:2][Cl:4]
broken C1–Si2, C3–Cl4; formed Si2–Cl4
activation energy 221 kJ/mol, ΔE -30 kJ/mol

CO[C@H:1]([SiH2]O)[C@H:2](F)[Cl:3]>>CO[C:1]([SiH2]O)([CH2:2]F)[Cl:3]
broken C1–H4, C2–Cl3; formed C1–Cl3, C2–H4
activation energy 267 kJ/mol, ΔE -1 kJ/mol

CO[C@H:1]([SiH2]O)[C@@H:2](Cl)[F:3]>>CO/[C:1]([SiH2]O)=[CH:2]/Cl.[FH:3]
broken C1–H4, C2–F3; formed F3–H4
activation energy 274 kJ/mol, ΔE 39 kJ/mol

CO[C@H:1]([SiH2:2]O)[C@@H:3](Cl)[F:4]>>CO[C@H:1]([C@H:3](Cl)[SiH2:2]O)[F:4]
broken C1–Si2, C3–F4; formed C1–F4, Si2–C3
activation energy 307 kJ/mol, ΔE -47 kJ/mol

C[O:1][C@H:2]([SiH2]O)[C@H:3](F)Cl>>C[OH:1].O[SiH2]/[CH:2]=[C:3](/F)Cl
broken O1–C2, C3–H4; formed O1–H4
activation energy 309 kJ/mol, ΔE 56 kJ/mol